Lowest calculated barriers found (gas phase, no zero-point energy; relative to separate molecules; ±3 kJ/mol)

reaction, barrier, reaction energy (kJ/mol)
CC1=CBCN1.CP(S)CF >> CC1=[NH+]C[BH-](SP(C)CF)C1  57  -93
CC1=CBCN1.CP(S)CF >> CP(S)[C@H](F)[C@@]1(C)CBCN1  276  -14